Easiest reactions found, calculated (gas phase, no zero-point energy; reactants and products apart; ±0.7 kcal/mol)

Reactant: CC(=S)CF.O[C@@H]1[C@@H]2CS[C@H]12
Product: C/C(=C\F)S[C@@H](O)[C@@H]1CCS1
Barrier: 50.7 kcal/mol
Reaction energy: -32.4 kcal/mol

* * *

Reactant: C[C@@H]1ON[C@@H](ON=S)S1
Product: CC1ON=CS1.O=NS
Barrier: 17.3 kcal/mol
Reaction energy: -2.9 kcal/mol